Easiest reactions found, calculated (electronic energies, gas phase; products apart; closed-shell steps only; ±3 kJ/mol)

product, reaction energy, barrier (kJ/mol)

Start: CNC(/C=N/N)(OC)C(C)C
CNC(=C=NN)C(C)C.CO	+122	233
CNC(C#N)(OC)C(C)C.N	-83	272
CNC(CN=N)(OC)C(C)C	+42	312
CCC.CNC(=C=NN)OC	+158	315

---

Start: CC(O)O/C(N)=N/C(=N)O
CC(O)OC(=N)/N=C(\N)O	0	37
CC=O.N=C(O)NC(N)=O	+16	94
CC(O)O/C(N)=N/C(N)=O	-76	127
CC(O)OC(=N)N=C=N.O	+124	174
CC(O)N(C(=N)O)C(N)=O	-32	196
CC(O)O/C(N)=N/C#N.O	+60	294

---

Start: CNC(C)(O)N(C)CN
CC(=O)N(C)CN.CN	-13	171
C/N=C(/C)N(C)CN.O	+51	191
CNC(C)=O.CNCN	-13	214
C=C(O)NC.CNCN	+89	292